Isomers, calculated energies in kJ/mol (gas phase, electronic energies; best shapes found; ±2 kJ/mol)

isomer,energy
C=CCNC(C)=O,0
CC1=NCCCO1,6
C=CC/N=C(/C)O,59
C/C=N/CCC=O,62
C=C=NCCCO,138

---

isomer,energy
C#CC1CCC=C1C,0
C=C1[C@H]2CC=C[C@@]12C,21
C=C=CCCC=C=C,131